Partners for S=C=S: lowest computed barriers found (gas phase, electronic energies; relative to separate molecules; from a machine-learned potential)

- methyl azide → Cn1nnsc1=S (barrier 101 ± 2 kJ/mol, reaction energy -73 ± 2 kJ/mol)
- vinyl alcohol → O=CCC(=S)S (barrier 111 ± 2 kJ/mol, reaction energy -7 ± 2 kJ/mol)
- imidazole → S=C1S[C@H]2N=C[C@@H]1N2 (barrier 136 ± 2 kJ/mol, reaction energy +91 ± 2 kJ/mol)
- methanethiol → CSC(=S)S (barrier 155 ± 1 kJ/mol, reaction energy -3 ± 2 kJ/mol)
- phenol → O=C1C=CC=CC1C(=S)S (barrier 163 ± 3 kJ/mol, reaction energy +104 ± 3 kJ/mol)
- hydrogen fluoride → FC(=S)S (barrier 223 ± 1 kJ/mol, reaction energy +67 ± 1 kJ/mol)